Lowest calculated barriers found (electronic energies, gas phase; closed-shell steps only; machine-learned potential, ±0.9 kcal/mol)

Reactant: O=C(O)Cc1ccc([N+](=O)[O-])cc1
Product: O=NOc1ccc(CC(=O)O)cc1
Barrier: 65 kcal/mol
Reaction energy: 2 kcal/mol

Reactant: O=C(O)Cc1ccc([N+](=O)[O-])cc1
Product: O=C(O)CC1=CC2O[N+]([O-])=C2C=C1
Barrier: 65 kcal/mol
Reaction energy: 56 kcal/mol